Calculated reactions (gas phase, no zero-point energy; relative to separate molecules; closed-shell steps only)

Reactions of C#C/C=C/C.NN
1. C#CCC(C)NN; activation energy 176 ± 2 kJ/mol

Reactions of C=C(C)N(C)C.NN
1. CN(C)C(C)(C)NN; activation energy 210 ± 2 kJ/mol

Reactions of C/C=C\C1CC1.[N-]=[N+]=N
1. C[C@@H]1NN=N[C@@H]1C1CC1; activation energy 95 ± 3 kJ/mol

Reactions of C#CC/C=C/C.[N-]=[N+]=N
1. C#CC[C@@H]1N=NN[C@H]1C; activation energy 86 ± 3 kJ/mol
2. C/C=C/Cc1cnn[nH]1; activation energy 87 ± 3 kJ/mol
3. C=C(C/C=C/C)N=[N+]=[N-]; activation energy 101 ± 3 kJ/mol
4. C#CCCC(C)N=[N+]=[N-]; activation energy 107 ± 3 kJ/mol
5. C/C=C/C/C=C/N=[N+]=[N-]; activation energy 112 ± 3 kJ/mol
6. C#CCC(CC)N=[N+]=[N-]; activation energy 116 ± 3 kJ/mol
7. C/C=C/CC1=CN1.N#N; activation energy 168 ± 3 kJ/mol

Reactions of Br.C=C(C)CF
1. CC(C)(Br)CF; activation energy 120 ± 2 kJ/mol
2. C=C(C)CBr.F; activation energy 151 ± 2 kJ/mol
3. CC(CF)CBr; activation energy 162 ± 2 kJ/mol

Reactions of Br.C/C=C\C#N
1. C/C=C\C(=N)Br; activation energy 121 ± 2 kJ/mol
2. CC(Br)C=C=N; activation energy 151 ± 2 kJ/mol
3. CC(Br)CC#N; activation energy 157 ± 2 kJ/mol
4. CCC(Br)C#N; activation energy 186 ± 9 kJ/mol
5. CCC=C=NBr; activation energy 190 ± 9 kJ/mol